Loss of hydrogen fluoride: 13 computed examples (electronic energies, gas phase; products apart, ions in contact; closed-shell steps only)

barrier, reaction energy in eV
- N[C@@](O)(F)[C@@H]1CCO1 → F.N=C(O)C1CCO1: 1.97 ± 0.03, 0.46 ± 0.02
- CNCOC(C)(C)F → C=C(C)OCNC.F: 2.17 ± 0.02, 0.84 ± 0.02
- CC1=C(O)[C@@H](C)[C@@H]1F → CC1=CC(C)C1=O.F: 2.32 ± 0.02, 0.09 ± 0.02
- BNP(F)C#CNCO → BNP=C=C=NCO.F: 2.46 ± 0.03, 1.50 ± 0.03
- C=CCC(C)(F)C(=C)S → C=CCC(=C)C(=C)S.F: 2.47 ± 0.03, 0.69 ± 0.03
- C=C(O)C(=C)C(C)(F)CC → C=C(O)C(=C)C(=C)CC.F: 2.52 ± 0.03, 0.61 ± 0.03
- CC(F)(F)CSCO → C/C(F)=C/SCO.F: 2.66 ± 0.02, 0.97 ± 0.02
- C#C[C@@]1(F)CC[C@H]1C → C#CC1=C(C)CC1.F: 2.74 ± 0.02, 0.48 ± 0.03
- C#C[C@@]1(F)CC[C@H]1C → C#CC1=CCC1C.F: 2.76 ± 0.02, 0.63 ± 0.03
- [O-]OCF → F.O=C[O-]: 2.79 ± 0.02, -5.13 ± 0.01
- BNP(F)C#CNCO → B/N=P/C#CNCO.F: 2.79 ± 0.03, 1.93 ± 0.03
- NCO/N=C/C(F)CBr → F.NCO/N=C/C=C\Br: 2.83 ± 0.03, 0.39 ± 0.03
- CC(F)(F)CSCO → C/C(F)=C\SCO.F: 2.88 ± 0.02, 0.98 ± 0.02